Calculated reactions, lowest barriers found (electronic energies, gas phase; products apart; closed-shell steps only; from a machine-learned potential)

Reactions of C=C=C(F)CO

| product | reaction energy (kcal/mol) | barrier (kcal/mol) | kind |
|---|---|---|---|
| C=O.CC#CF | 31.8 ± 0.4 | 53.6 ± 0.4 | loss of formaldehyde |
| OCC#CCF | 0.9 ± 0.4 | 68.0 ± 0.4 | [1,3] shift of a group |
| C#CC(=C)F.O | 9.0 ± 0.4 | 73.2 ± 0.5 | loss of water |
| C=C=C=CO.F | 13.1 ± 0.5 | 73.6 ± 0.5 | loss of hydrogen fluoride |
| CC1=C(F)CO1 | -0.8 ± 0.4 | 78.6 ± 0.5 |  |
| FC1=CCOC1 | -21.2 ± 0.4 | 83.4 ± 0.4 |  |
| C=C=CF.C=O | 21.8 ± 0.4 | 90.8 ± 0.4 | loss of formaldehyde |

Reactions of C1CS[C@H]2C[C@H]2C1

| product | reaction energy (kcal/mol) | barrier (kcal/mol) | kind |
|---|---|---|---|
| CC1=CSCCC1 | -13.7 ± 0.5 | 65.2 ± 0.5 |  |
| S=CCCC1CC1 | 16.3 ± 0.5 | 84.0 ± 2.1 |  |
| C1=C[SH+]CCC[CH-]1 | 43.2 ± 0.5 | 98.9 ± 2.1 |  |

Reactions of CCSC1(C)C=C(Cl)OPC1

| product | reaction energy (kcal/mol) | barrier (kcal/mol) | kind |
|---|---|---|---|
| CCSC1(C)C[P-][O+]=C(Cl)C1 | 28.7 ± 2.1 | 40.7 ± 0.8 | hydrogen shift |
| CC1=CC(Cl)OPC1.CC=S | 18.9 ± 0.8 | 43.7 ± 0.8 |  |
| C=P.CCS/C(C)=C\C(=O)Cl | 31.9 ± 0.8 | 52.2 ± 0.8 | retro-[4+2] cycloaddition |
| CCSC(C)(C=P)CC(=O)Cl | 10.7 ± 0.8 | 68.6 ± 0.8 |  |
| CCSC(C)(C=P)/C=C(\O)Cl | 28.4 ± 0.8 | 72.3 ± 0.8 |  |

Reactions of C=CS/C(=N/CC)C(C)(N)N

| product | reaction energy (kcal/mol) | barrier (kcal/mol) | kind |
|---|---|---|---|
| CCN1C[C@H]2S[C@]21C(C)(N)N | 7.4 ± 0.8 | 56.5 ± 2.1 |  |
| C.C=CS/C(=N/CC)C(=N)N | 5.5 ± 0.8 | 91.0 ± 2.1 | loss of methane |